Computed reactant, transition state and product (electronic energies, gas phase; ±0.4 kcal/mol)

C=CCOC(C=C)CO → C=CC.C=CC(=O)CO (loss of propene)

21
reactant, positions in Å
C -2.55 -0.07 0.93
C -1.35 -0.30 1.46
C -0.05 0.02 0.79
O -0.30 0.76 -0.40
C 0.61 0.50 -1.45
C 0.40 -0.86 -2.04
C 1.36 -1.77 -2.17
C 0.86 0.85 1.68
O 0.31 2.11 1.97
H -2.65 0.39 -0.04
H -3.45 -0.33 1.47
H -1.26 -0.74 2.44
H 0.46 -0.91 0.54
H 1.65 0.60 -1.12
H 0.42 1.27 -2.20
H -0.61 -1.08 -2.36
H 1.17 -2.74 -2.61
H 2.37 -1.57 -1.85
H 1.84 0.96 1.20
H 1.02 0.34 2.63
H -0.08 2.43 1.14

21
transition state, 43.5 kcal/mol above the reactant
C -2.44 -0.31 0.51
C -1.27 -0.39 1.15
C -0.03 0.26 0.64
O -0.20 1.14 -0.32
C 0.46 0.69 -1.97
C 0.23 -0.68 -2.02
C 0.96 -1.43 -1.09
C 1.08 0.58 1.61
O 0.80 1.75 2.36
H -2.53 0.30 -0.37
H -3.31 -0.84 0.88
H -1.16 -0.99 2.05
H 0.49 -0.84 0.04
H 1.47 1.04 -1.78
H -0.16 1.37 -2.55
H -0.71 -1.05 -2.39
H 0.73 -2.48 -0.94
H 2.00 -1.17 -0.92
H 2.01 0.69 1.05
H 1.20 -0.23 2.34
H 0.53 2.42 1.73

21
product, -7.7 kcal/mol relative to the reactant
C -2.95 0.14 0.36
C -1.74 0.02 0.92
C -0.76 1.13 0.88
O -0.98 2.19 0.32
C 0.94 0.24 -1.77
C 0.72 -1.06 -1.60
C 1.62 -1.98 -0.84
C 0.55 0.91 1.57
O 1.42 1.99 1.38
H -3.22 1.06 -0.14
H -3.66 -0.67 0.39
H -1.44 -0.89 1.43
H 1.09 -2.44 0.00
H 1.82 0.72 -1.35
H 0.26 0.86 -2.33
H -0.17 -1.50 -2.03
H 1.97 -2.80 -1.47
H 2.48 -1.45 -0.45
H 0.99 -0.01 1.19
H 0.35 0.75 2.64
H 0.90 2.65 0.91

Bond lengths, start to saddle to product (Å; atoms in order): C3–H13 1.10, 1.36, 4.12; O4–C5 1.42, 1.84, 3.45; C7–H13 2.98, 1.36, 1.09